Calculated reactions, lowest barriers found (gas phase, electronic energies; products apart; closed-shell steps only)

{
 "reactant": "C[C@@H]1N2CS[C@]1(C)C=N2",
 "reactions_kcal_mol": [
  {
   "product": "C=S.CC1=CN=NC1C",
   "barrier": 37,
   "reaction_energy": 29,
   "error": 1,
   "type": "retro-[4+2] cycloaddition"
  },
  {
   "product": "C[C@@H]1N=CS[C@]1(C)C=N",
   "barrier": 56,
   "reaction_energy": -20,
   "error": 1
  },
  {
   "product": "[C-]#[N+]N1CS[C@@H](C)[C@@H]1C",
   "barrier": 74,
   "reaction_energy": 21,
   "error": 1
  }
 ]
}

* * *

{
 "reactant": "C[C@@H]1B2CC[C@@H]1N=C2Cl",
 "reactions_kcal_mol": [
  {
   "product": "C=CC1CCBC(Cl)=N1",
   "barrier": 42,
   "reaction_energy": -2,
   "error": 1
  },
  {
   "product": "C/C=C/CCB(Cl)C#N",
   "barrier": 45,
   "reaction_energy": -48,
   "error": 1
  }
 ]
}

* * *

{
 "reactant": "COC(=O)C1=NPCC1",
 "reactions_kcal_mol": [
  {
   "product": "COC(=O)C1CCP=N1",
   "barrier": 67,
   "reaction_energy": 2,
   "error": 1,
   "type": "[1,3] hydrogen shift"
  },
  {
   "product": "C=[PH]=NC(=C)C(=O)OC",
   "barrier": 74,
   "reaction_energy": 42,
   "error": 2,
   "type": "ring opening"
  },
  {
   "product": "C=CC(N=P)C(=O)OC",
   "barrier": 84,
   "reaction_energy": 32,
   "error": 1
  },
  {
   "product": "C/C=C(\\N=P)C(=O)OC",
   "barrier": 84,
   "reaction_energy": 23,
   "error": 1
  }
 ]
}